Lowest calculated barriers found (gas phase, no zero-point energy; relative to separate molecules; products apart, ions in contact; closed-shell steps only)

reaction, barrier, reaction energy (kcal/mol)
CCOC1(C(C)C)CS1 -> CCOC(C=S)C(C)C | 45.3 ± 0.6 | 5.0 ± 0.6
CCOC1(C(C)C)CS1 -> CCOC(CS)=C(C)C | 47.0 ± 0.6 | 4.1 ± 0.6
CCOC1(C(C)C)CS1 -> CCO/C(=C/S)C(C)C | 49.4 ± 0.6 | 0.8 ± 0.6
CCOC1(C(C)C)CS1 -> [CH2-]/[S+]=C(/OCC)C(C)C | 49.7 ± 0.6 | 41.4 ± 0.6
CCOC1(C(C)C)CS1 -> CCOCC(=S)C(C)C | 64.5 ± 0.6 | 3.3 ± 0.6
N#CP1NCCS1 -> C1CSC2=NP2N1 | 67.7 ± 2.1 | 36.0 ± 0.5
N#CP1NCCS1 -> C/C=[NH+]\P([S-])C#N | 70.7 ± 0.5 | 20.5 ± 0.5
N#CP1NCCS1 -> N=C=PNCC=S | 70.9 ± 0.5 | 56.0 ± 0.5
N#CP1NCCS1 -> N=C=PSCC=N | 80.1 ± 0.5 | 41.9 ± 0.5
N#CP1NCCS1 -> C=NP(C#N)SC | 95.9 ± 0.5 | 18.7 ± 0.5
C=CCC(C)(C#N)ON -> C=CCN=C=C(C)ON | 53.1 ± 0.6 | 37.9 ± 0.6
C=CCC(C)(C#N)ON -> C=CCC(=C)C#N.NO | 75.0 ± 0.6 | 17.6 ± 0.6
C=CCC(C)(C#N)ON -> C=CCC1(C)ONC1=N | 87.8 ± 0.7 | 12.5 ± 0.6
C=CCC(C)(C#N)ON -> CC1(C#N)CCCNO1 | 93.3 ± 0.7 | -17.1 ± 0.6
C=CCC(C)(C#N)ON -> CC1(ON)CC=CC1=N | 94.9 ± 0.6 | -7.1 ± 0.6
BC[SiH2]C=O.FCNS -> C=[NH+][S-].O=C[SiH2]CBF.[H][H] | 6.3 ± 0.6 | -11.3 ± 0.6
BC[SiH2]C=O.FCNS -> BC[SiH2]C(O)SNCF | 35.4 ± 0.6 | -20.4 ± 0.6
BC[SiH2]C=O.FCNS -> BC[SiH](C=O)N(S)CF.[H][H] | 44.8 ± 0.6 | -8.7 ± 0.6
C[C@@H]1[C@@H](P)[C@]1(C)Br -> C/C=C(/C)C(P)Br | 44.5 ± 2.1 | -5.7 ± 0.5
C[C@@H]1[C@@H](P)[C@]1(C)Br -> C/C(=C\P)C(C)Br | 44.5 ± 2.1 | -8.0 ± 0.5
C[C@@H]1[C@@H](P)[C@]1(C)Br -> Br.C=C1[C@H](C)[C@H]1P | 59.6 ± 0.6 | 30.8 ± 0.5
C[C@@H]1[C@@H](P)[C@]1(C)Br -> Br.CC1=C(P)C1C | 63.2 ± 0.5 | 38.5 ± 0.5
CC(O)C[NH3+] -> CC1C[NH2+]1.O | 54.0 ± 0.4 | 11.3 ± 0.3
CC(O)C[NH3+] -> CCC([NH3+])O | 54.1 ± 0.4 | 3.5 ± 0.3
CC(O)C[NH3+] -> CC(C)=[OH+].N | 63.0 ± 0.3 | 17.6 ± 0.4
CC(O)C[NH3+] -> C/C=C\[NH3+].O | 69.1 ± 0.4 | 16.0 ± 0.3
CC(O)C[NH3+] -> C=[NH2+].CCO | 85.6 ± 0.4 | 19.0 ± 0.4
CC(O)C[NH3+] -> CC(O)C=[NH2+].[H][H] | 85.7 ± 0.3 | 32.6 ± 0.3